Computed reactions and their energies (gas phase, no zero-point energy; reactants and products apart; closed-shell steps only; from a machine-learned potential)

C/C=C/[CH:1]1[CH2:2][C:3]1=O → C/C=C/[CH:1]=[CH2:2].[O+]#[C-:3] (retro-[2+1] cycloaddition): broken C1-C3, C2-C3; ΔE -90 ± 1 kJ/mol

C/[CH:1]=C/[CH:2]1[CH2:3][C:4]1=O → C[CH2:1]/C=[CH:2]\[CH:3]=[C:4]=O (rearrangement): broken C2-C4, C3-H5; formed C1-H5; ΔE -89 ± 1 kJ/mol

C(/[CH3:1])=[CH:2]\C1C[C:3]1=[O:4] → C(=[CH2:1])[C@@H:2]1[C@H]2C[C@:3]21[OH:4] (rearrangement): broken C1-H5; formed C2-C3, O4-H5; ΔE 80 ± 1 kJ/mol

C=[C:2]=N[S:3]C.CSC(C)N[CH3:1] → C=[C:2](/N=[SH:3]/C)[CH2:1]NC(C)SC (addition): broken C1-H4; formed C1-C2, H4-S3; ΔE 23 ± 3 kJ/mol

CC[C:1](C1CC1)([F:2])[NH:3]O → CC/[C:1](C1CC1)=[N:3]/O.[FH:2] (loss of hydrogen fluoride): broken C1-F2, N3-H4; formed F2-H4; ΔE 22 ± 3 kJ/mol

CC[C:1](C1CC1)([F:2])[NH:3]O → CC/[C:1](C1CC1)=[N:3]\O.[FH:2] (loss of hydrogen fluoride): broken C1-F2, N3-H4; formed F2-H4; ΔE 19 ± 3 kJ/mol

C[CH2:1][C:2](F)(C1CC1)[NH:3][OH:4] → C[CH2:1][NH:3][C:2](F)(C1CC1)[OH:4] (rearrangement): broken C1-C2, N3-O4; formed C1-N3, C2-O4; ΔE -143 ± 3 kJ/mol

C[CH2:1][C:2](F)(C1CC1)[NH:3][OH:4] → C[CH2:1][OH:4].F[C:2](C1CC1)=[NH:3] (loss of ethanol): broken C1-C2, N3-O4; formed C1-O4; ΔE -68 ± 3 kJ/mol

C[CH2:1][C:2](F)(C1CC1)[NH:3]O → C[CH3:1].O/[N:3]=[C:2](/F)C1CC1 (loss of ethane): broken C1-C2, N3-H4; formed C1-H4; ΔE 62 ± 3 kJ/mol